Computed activation energies (electronic energies, gas phase; relative to separate molecules; closed-shell steps only)

product, barrier (eV)

From COC1=C(C)CP1
C=C(C)C(=P)OC	1.13 ± 0.02
CO[C@@H]1P2C[C@@]12C	2.41 ± 0.09
COC1=PCC1C	2.48 ± 0.02


From C/C=C1/COCOC1Cl
C=CC1=COCOC1.Cl	1.66 ± 0.03
C=C(CC)C(Cl)OC=O	2.53 ± 0.03
CC1OCOC/C1=C\Cl	3.28 ± 0.09
C=C1[C@H](C)OCO[C@@H]1Cl	3.37 ± 0.09
C=CC(=C)C(Cl)OCO	3.76 ± 0.03


From CC1=CNN1O.N#COC=O
C[C@@]1(C=O)[C@H](OC#N)NN1O	0.78 ± 0.03
CC1=CN(C(=N)OC=O)N1O	1.63 ± 0.03
CC1(/N=C/OC=O)C=NN1O	1.77 ± 0.04


From C=C(/C(C)=C/C)C(C)O
CC1=C([C@@H](C)O)C[C@H]1C	1.91 ± 0.02
C=C1[C@@H](C)O[C@H](C)[C@H]1C	2.96 ± 0.02
C=CC(=C)/C(C)=C/C.O	3.15 ± 0.02
C/C=C(\C)[C@@]1(C)C[C@H]1O	3.44 ± 0.09


From CSC1=N[SiH2]1.FCCC1=CN1
CS[C@@H]1[SiH2]N1[C@@H]1N=C1CCF	0.57 ± 0.03
CSC1=N[Si@@H]1[C@H](C=N)CCF	0.73 ± 0.09


From N=C1CC=CP1.O=S1NC=NO1
N=C1CC(N2C=NS(=O)O2)CP1	1.71 ± 0.04
N=C1CCC(OS2=NC=NO2)P1	1.93 ± 0.04
N=C1C=CC(N2CNS(=O)O2)P1	2.09 ± 0.04
N=C1CC(N2C=NOS2=O)CP1	2.24 ± 0.04
N=C1CCC(N2C=NOS2=O)P1	2.53 ± 0.04


From C=C(S)C=C=O.CC1(C)C2=CC21
C=C(C=C=O)[SH+]C1=C[CH-]C1(C)C	0.37 ± 0.04
CC1(C)[C@@H]2[C@H]3[C@H]4C(=O)[C@@]4(S)C[C@]321	1.77 ± 0.04


From NOC1=CC(ON)O1
NO/C=C/C(=O)ON	0.41 ± 0.02


From CC1=NOCC1CN
C=N.CC1=CCON1	2.41 ± 0.02
CC1=C(CN)C[OH+][N-]1	3.13 ± 0.02
C/C(CN)=C(/C)N=O	3.50 ± 0.02
C=C(CN)C(C)N=O	3.72 ± 0.03
C[C@@]12NO[C@@H]1[C@@H]2CN	4.29 ± 0.03
C=N.CC1=NOCC1	4.52 ± 0.03


From OCC(F)CS
F.OCC1CS1	2.39 ± 0.02
OCC(S)CF	2.48 ± 0.02
F.OC/C=C\S	2.80 ± 0.02
FC1CSC1.O	3.06 ± 0.02
C=C(F)CS.O	3.32 ± 0.02
C=S.OCCF	3.97 ± 0.09


From C[C@@]1(NN)NCN[C@@]1(O)F
CC1(NN)NCNC1=O.F	1.36 ± 0.03
CC1(NN)NCN=C1O.F	1.83 ± 0.03
C[C@@]1([N-]N)[NH2+]CN[C@@]1(O)F	2.38 ± 0.03
CC1=NCNC1(O)F.NN	2.45 ± 0.03
CC(NN)(NCN)C(=O)F	2.48 ± 0.03
C=N[C@@](O)(F)[C@@](C)(N)NN	2.79 ± 0.03
C=N[C@@](C)(NN)[C@](N)(O)F	2.83 ± 0.03


From CCC(C)(C)SP(Br)CON
C=O.CCC(C)(C)SP(N)Br	2.29 ± 0.09
CC=C(C)C.NOCP(S)Br	2.54 ± 0.03
CCC(C)(C)SCP(Br)ON	2.62 ± 0.04
CC(C)(C)CSP(Br)CON	3.18 ± 0.03